Reactions found by calculation (electronic energies, gas phase; reactants and products apart; closed-shell steps only)

BrC1=[N:3][CH:2]([OH:1])CCC1 → BrC(CCC[CH:2]=[O:1])=[NH:3] (rearrangement): broken O1–H4, C2–N3; formed N3–H4; barrier 195 ± 2 kJ/mol, reaction energy 31 ± 2 kJ/mol

BrC1=N[CH:2]([OH:1])CC[CH2:3]1 → BrC1=[CH:3]CC[CH:2]=N1.[OH2:1] (loss of water): broken O1–C2, C3–H4; formed O1–H4; barrier 246 ± 2 kJ/mol, reaction energy 85 ± 2 kJ/mol

BrC1=N[CH:2]([OH:1])[CH2:3]CC1 → Br/C(CC[CH3:3])=N/[CH:2]=[O:1] (rearrangement): broken O1–H4, C2–C3; formed C3–H4; barrier 376 ± 2 kJ/mol, reaction energy 36 ± 2 kJ/mol

NC[O:1][O:2][CH2:3]CS → NC[OH:1].SC[CH:3]=[O:2] (fragmentation): broken O1–O2, C3–H4; formed O1–H4; barrier 183 ± 9 kJ/mol, reaction energy -195 ± 2 kJ/mol

SCCO[O:3][CH2:2][NH2:1] → SCCO[OH:3].[NH:1]=[CH2:2] (fragmentation): broken N1–H4, C2–O3; formed O3–H4; barrier 235 ± 2 kJ/mol, reaction energy 100 ± 2 kJ/mol

N[CH2:1][O:2][O:3]CCS → N[CH:1]([OH:2])[O:3]CCS (rearrangement): broken C1–H4, O2–O3; formed C1–O3, O2–H4; barrier 240 ± 2 kJ/mol, reaction energy -266 ± 2 kJ/mol

SCC[O:4][O:3][CH2:2][NH2:1] → SCC[O:4][CH2:2][O:3][NH2:1] (rearrangement): broken N1–C2, O3–O4; formed N1–O3, C2–O4; barrier 280 ± 2 kJ/mol, reaction energy -64 ± 2 kJ/mol

C1[C@@H]2OC[NH:1][C@H]12.C[C:2]1=[C:3](CO)N1 → C[C@@H:2]1N[C@@:3]1(CO)[N:1]1CO[C@H]2C[C@H]21 (addition): broken N1–H4; formed N1–C3, H4–C2; barrier 104 ± 4 kJ/mol, reaction energy -241 ± 4 kJ/mol

C1[C@@H]2OC[NH:1][C@H]12.C[C:2]1=C(CO)[NH:3]1 → C[C@:2]1([N:1]2CO[C@H]3C[C@H]32)[C-](CO)[NH2+:3]1 (addition): broken N1–H4; formed N1–C2, H4–N3; barrier 157 ± 4 kJ/mol, reaction energy -35 ± 4 kJ/mol

BC(C)(CC[SH:1])[C:2](N)=[O:3] → B[C@@]1(C)CC[S:1][C@@:2]1(N)[OH:3] (rearrangement): broken S1–H4; formed S1–C2, O3–H4; barrier 142 ± 3 kJ/mol, reaction energy 27 ± 3 kJ/mol

BC(C)(CCS)C([NH2:1])=[O:2] → BC(C)(CCS)C(=[NH:1])[OH:2] ([1,3] hydrogen shift): broken N1–H3; formed O2–H3; barrier 200 ± 3 kJ/mol, reaction energy 51 ± 3 kJ/mol

B[C:1](C)(CCS)[C:2](=O)[NH2:3] → B[CH:1](C)CCS.O=[C:2]=[NH:3] (loss of isocyanic acid): broken C1–C2, N3–H4; formed C1–H4; barrier 325 ± 3 kJ/mol, reaction energy 69 ± 3 kJ/mol

C[SiH]1N[SiH2]C[C:2](=[S:3])C[NH:1]1 → C[Si@H]1N[SiH2]C[C@@:2]2([SH:3])C[N:1]12 (rearrangement): broken N1–H4; formed N1–C2, S3–H4; barrier 210 ± 3 kJ/mol, reaction energy 90 ± 3 kJ/mol

C[SiH:1]1NC[C:2](=[S:3])C[SiH2]N1 → C[Si@@:1]12NC[C@:2]1([SH:3])C[SiH2]N2 (rearrangement): broken Si1–H4; formed Si1–C2, S3–H4; barrier 221 ± 3 kJ/mol, reaction energy 17 ± 3 kJ/mol

C[SiH:1]1N[SiH2]CC(=[S:4])[CH2:3][NH:2]1 → C[Si:1](N[SiH2]CC(=[CH2:3])[SH:4])=[NH:2] (rearrangement): broken Si1–H5, N2–C3; formed S4–H5; barrier 276 ± 3 kJ/mol, reaction energy 131 ± 3 kJ/mol

S=C1CN[SiH:2]([CH3:1])[NH:3][SiH2]C1 → S=C1CN[SiH:2]=[N:3][SiH2]C1.[CH4:1] (loss of methane): broken C1–Si2, N3–H4; formed C1–H4; barrier 300 ± 3 kJ/mol, reaction energy 175 ± 3 kJ/mol

S=C1C[SiH2]N[SiH:2]([CH3:1])[NH:3]C1 → S=C1C[SiH2]N[SiH:2]=[N:3]C1.[CH4:1] (loss of methane): broken C1–Si2, N3–H4; formed C1–H4; barrier 323 ± 3 kJ/mol, reaction energy 194 ± 3 kJ/mol

C[SiH:1]1N[SiH2]C[C:4](=S)[CH2:3][NH:2]1 → C[SiH:1]1N[SiH2]C[C:4](=S)[NH:2][CH2:3]1 (rearrangement): broken Si1–N2, C3–C4; formed Si1–C3, N2–C4; barrier 345 ± 3 kJ/mol, reaction energy 31 ± 3 kJ/mol

CC(=O)O[C@@H]1CCC[C@@H:1]1[C:2](=O)[N:3]=[N+:4]=[N-] → CC(=O)O[C@@H]1CCC[C@@H:1]1[N:3]=[C:2]=O.N#[N:4] (loss of nitrogen): broken C1–C2, N3–N4; formed C1–N3; barrier 116 ± 4 kJ/mol, reaction energy -229 ± 4 kJ/mol

CC(=C=O)[PH:3][OH:4].CN[C:1]1=NC1=[O:2] → CC(=C=O)[P:3]=[O:4].CN[CH:1]1N=C1[OH:2] (exchange): broken P3–H5, O4–H6; formed C1–H5, O2–H6; barrier 145 ± 4 kJ/mol, reaction energy 25 ± 4 kJ/mol

CC(=C=O)[PH:3]O.CNC1=[N:1][C:2]1=O → CNC([NH:1][P:3](O)C(C)=C=O)=[C:2]=O (two become one): broken N1–C2, P3–H4; formed N1–P3, N1–H4; barrier 172 ± 4 kJ/mol, reaction energy -112 ± 4 kJ/mol

CN[C:1]1=[N:2]C1=O.O=[C:4]=C(PO)[CH3:3] → CN[CH:1]1C(=O)[N:2]1[C:4](=O)C(PO)=[CH2:3] (addition): broken C3–H5; formed C1–H5, N2–C4; barrier 179 ± 4 kJ/mol, reaction energy -53 ± 4 kJ/mol

NC(=[CH2:1])[CH:2](CS)[O:3][CH3:4] → N/C([CH3:1])=[CH:2]\CS.[O:3]=[CH2:4] (loss of formaldehyde): broken C2–O3, C4–H5; formed C1–H5; barrier 219 ± 2 kJ/mol, reaction energy 43 ± 2 kJ/mol

C=C([NH2:1])[CH:2](CS)OC → C=C([NH3+:1])[C-:2](CS)OC ([1,3] hydrogen shift): broken C2–H3; formed N1–H3; barrier 330 ± 3 kJ/mol, reaction energy 263 ± 2 kJ/mol

C=C(N)[CH:1](OC)[CH2:2][SH:3] → C=C(N)[CH2:1]OC.[CH2:2]=[S:3] (fragmentation): broken C1–C2, S3–H4; formed C1–H4; barrier 342 ± 2 kJ/mol, reaction energy 129 ± 2 kJ/mol

C=[C:1]([NH2:2])[CH:3](CS)[O:4]C → C=[C:1]=[NH:2].C[OH+:4][CH-:3]CS (fragmentation): broken C1–C3, N2–H5; formed O4–H5; barrier 440 ± 2 kJ/mol, reaction energy 469 ± 2 kJ/mol

CC1([CH:1]([OH:2])[N:3]=O)CC1 → CC1([CH:1]=[O:2])CC1.O=[NH:3] (fragmentation): broken C1–N3, O2–H4; formed N3–H4; barrier 178 ± 2 kJ/mol, reaction energy 80 ± 9 kJ/mol

C[C:1]1([CH:2](O)N=[O:3])C[CH2:4]1 → C[C:1]1=[CH:4]C1.O/[CH:2]=N/[OH:3] (fragmentation): broken C1–C2, C4–H5; formed O3–H5; barrier 246 ± 2 kJ/mol, reaction energy 142 ± 2 kJ/mol

CC1([CH:1](O)N=[O:2])CC1 → CC1(/[C:1](O)=N\[OH:2])CC1 ([1,3] hydrogen shift): broken C1–H3; formed O2–H3; barrier 275 ± 2 kJ/mol, reaction energy -74 ± 2 kJ/mol

C[SiH2][C@:1]1(N)C#[N+][CH-][C@@:2]1(C)O → C[SiH2][C:1](N)=C=N/C=[C:2](/C)O (ring opening): broken C1–C2; barrier 23 ± 9 kJ/mol, reaction energy -208 ± 9 kJ/mol

N#C[C@H]1CC[CH2:1][C@@H:2]1[O:3]P(O)(O)=[O:4] → N#CC1CC[CH:1]=[CH:2]1.OP(O)(=[O:3])[OH:4] (fragmentation): broken C1–H5, C2–O3; formed O4–H5; barrier 180 ± 4 kJ/mol, reaction energy 65 ± 4 kJ/mol

C=C(CC([SH:1])[NH:2]O)C(=O)O → C=C(CC([S-:1])[NH2+:2]O)C(=O)O ([1,3] hydrogen shift): broken S1–H3; formed N2–H3; barrier 143 ± 3 kJ/mol, reaction energy 57 ± 3 kJ/mol

C=C(CC(S)[NH:1]O)[C:2](=O)[OH:3] → C=C1CC(S)[N:1](O)[C:2]1=O.[OH2:3] (loss of water): broken N1–H4, C2–O3; formed N1–C2, O3–H4; barrier 214 ± 3 kJ/mol, reaction energy 31 ± 3 kJ/mol

C=C(CC(S)[NH:1][OH:2])C(=O)O → C=C(CC(S)[NH2+:1][O-:2])C(=O)O ([1,2] hydrogen shift): broken O2–H3; formed N1–H3; barrier 228 ± 3 kJ/mol, reaction energy 93 ± 3 kJ/mol

ONC(CC(C(O)=[O:3])=[CH2:1])[SH:2] → ONC1CC(=C(O)[OH:3])[CH2:1][S:2]1 (rearrangement): broken S2–H4; formed C1–S2, O3–H4; barrier 238 ± 3 kJ/mol, reaction energy 45 ± 3 kJ/mol

C=C(C[CH:1](S)[NH:2][OH:3])C(=O)O → C=C(C[C:1](S)=[NH:2])C(=O)O.[OH2:3] (loss of water): broken C1–H4, N2–O3; formed O3–H4; barrier 274 ± 3 kJ/mol, reaction energy -118 ± 3 kJ/mol

C=C(C[CH:1](S)[NH:2][OH:3])C(=O)O → C=C(C[CH2:1]S)C(=O)O.[NH:2]=[O:3] (fragmentation): broken C1–N2, O3–H4; formed C1–H4; barrier 449 ± 3 kJ/mol, reaction energy 141 ± 3 kJ/mol